Hydrogen transfer between molecules, calculated (electronic energies, gas phase; relative to separate molecules; products in contact; closed-shell steps only)

(barrier, reaction energy; kcal/mol)
CC(=O)Nc1ccccc1.[CH2-][S+](C)C → C/C([O-])=N/c1ccccc1.C[S+](C)C: 3.2 ± 1.0, -2.8 ± 1.0
CNC(=O)N=S.O=C1CN=C1F → CNC(=O)N[S-].O=C1C=[N+]=C1F: 25.8 ± 2.2, +9.5 ± 2.2
CC1(N=S)NO1.ONc1cnnnc1Cl → CC1(N[S-])NO1.O=[NH+]c1cnnnc1Cl: 0.5 ± 1.1, -12.7 ± 1.1
CNCSCN.N=CC(O)=S → CNCSC=[NH2+].[NH-]/C=C(\O)S: 62.2 ± 2.8, +61.1 ± 2.1
CCN(C)C.S=C=CN(S)S → CC[NH+](C)C.S=C=CN([S-])S: -4.4 ± 0.8, -5.1 ± 0.8